Easiest reactions found, calculated (gas phase, no zero-point energy; reactants and products apart; from a machine-learned potential, ±0.7 kcal/mol)

product, reaction energy, barrier (kcal/mol)

C=C(Cl)C(O)Br.C=C=C1CC1=C
C=C1C[C@@](Cl)([C@@H](O)Br)CC2=C1C2	-46.7	22.1
C=C1C2=C(CC[C@@]1(Cl)[C@@H](O)Br)C2	-44.7	27.1
C#C[C@@]1([C@](C)(Cl)[C@@H](O)Br)CC1=C	-31.1	34.0
Br.C=C(Cl)C=O.C=C=C1CC1=C	10.9	42.1

* * *

O=C1CC2=C1C(Cl)N2
C=C1NC(Cl)C1=C=O	-34.9	14.4
N=C1CC(=O)/C1=C\Cl	-47.1	18.9
OC1=C2C(=NC2Cl)C1	19.7	69.6

* * *

CC(=S)C[C@H]1O[C@](C)(F)O1
CC(=O)F.CC(=S)CC=O	-4.7	37.7
C=C1OC(CC(C)=S)O1.F	26.2	55.2
C/C(S)=C/[C@H]1O[C@](C)(F)O1	3.0	58.2

* * *

C=CC(F)(C=N)C(=N)O
C=C/C(F)=C\N.N=C=O	1.5	27.4
C/C=C(\F)C=N.N=C=O	-4.2	47.8
C/C=C(\F)C=N.N#CO	20.4	58.5
C=CC(F)(C#N)C=N.O	15.2	66.5
N=CC1(F)CCOC1=N	-9.5	74.9